Easiest calculated reactions found for COCC[Si](C)(C)Cl, by partner (gas phase, electronic energies; reactants and products apart; closed-shell steps only; from a machine-learned potential, ±0.7 kcal/mol)

- methanol → CCOC.CO[Si](C)(C)Cl (barrier 44.1 kcal/mol, reaction energy -26.9 kcal/mol)
- nitrone → COCC[Si](C)(Cl)CCN(C)O (barrier 42.9 kcal/mol, reaction energy -17.5 kcal/mol)
- methanethiol → C.COCC[Si](C)(Cl)SC (barrier 56.3 kcal/mol, reaction energy -15.5 kcal/mol)
- formaldehyde oxide → COCC[Si](C)(C)OOCCl (barrier 6.2 kcal/mol, reaction energy -42.9 kcal/mol)
- methylborane → CBC[Si](C)(Cl)CCOC.[H][H] (barrier 23.9 kcal/mol, reaction energy -0.7 kcal/mol)
- borane → BC[Si](C)(Cl)CCOC.[H][H] (barrier 19.9 kcal/mol, reaction energy -0.9 kcal/mol)